Calculated reactions (electronic energies, gas phase; closed-shell steps only; machine-learned potential)

N=CCCF
* C=CC=N.F, activation energy 258 ± 1 kJ/mol
* C=C.N=CF, activation energy 325 ± 1 kJ/mol
* C=CF.C=N, activation energy 366 ± 8 kJ/mol
* FNC1CC1, activation energy 410 ± 2 kJ/mol
* N#CCCF.[H][H], activation energy 429 ± 9 kJ/mol
* C#N.CCF, activation energy 432 ± 1 kJ/mol
N#CCC(=N)S
* N#CCC(N)=S, activation energy 117 ± 2 kJ/mol
* C=C=N.N=C=S, activation energy 217 ± 2 kJ/mol
* C=C=N.N#CS, activation energy 222 ± 2 kJ/mol
* N=C1CC(S)=N1, activation energy 379 ± 2 kJ/mol
N=C(CF)CCl
* N/C(=C/Cl)CF, activation energy 266 ± 2 kJ/mol
* FCC1(Cl)CN1, activation energy 304 ± 2 kJ/mol
* C=C(CF)NCl, activation energy 316 ± 9 kJ/mol
* ClCC1=NC1.F, activation energy 318 ± 2 kJ/mol
* Cl.FCC1=NC1, activation energy 360 ± 2 kJ/mol
* N/C(=C/F)CCl, activation energy 371 ± 2 kJ/mol
* CF.N#CCCl, activation energy 375 ± 2 kJ/mol
* F.N=C1CC1Cl, activation energy 384 ± 9 kJ/mol
* N=C(F)CCCl, activation energy 393 ± 2 kJ/mol
COCCC(=N)CCl
* COC/C=C(\N)CCl, activation energy 280 ± 2 kJ/mol
* COCC/C(N)=C\Cl, activation energy 370 ± 2 kJ/mol
* C=O.CCC(=N)CCl, activation energy 381 ± 9 kJ/mol
* CCl.COCCC#N, activation energy 426 ± 2 kJ/mol
* CCOC.N#CCCl, activation energy 447 ± 2 kJ/mol
COc1ccc(CC=N)cc1
* COc1ccc(/C=C/N)cc1, activation energy 266 ± 3 kJ/mol
* [CH2-][OH+]c1ccc(CC=N)cc1, activation energy 382 ± 3 kJ/mol
* C#N.COc1ccc(C)cc1, activation energy 411 ± 4 kJ/mol
CP(C)C(=N)Cc1ccccc1
* CP(C)C(C=N)c1ccccc1, activation energy 282 ± 4 kJ/mol
* CP1CC2C=CCC(=C2)CC1=N, activation energy 385 ± 4 kJ/mol
CSC(=N)CF
* CNC(=S)CF, activation energy 259 ± 2 kJ/mol
* CS.N#CCF, activation energy 269 ± 2 kJ/mol
* CSCC(=N)F, activation energy 314 ± 2 kJ/mol
* C[SH+]/C([NH-])=C/F, activation energy 315 ± 2 kJ/mol
* CS/C(N)=C\F, activation energy 357 ± 2 kJ/mol
* CF.CSC#N, activation energy 361 ± 2 kJ/mol
* C=S.N=CCF, activation energy 377 ± 2 kJ/mol
COC(=N)CC(F)(F)F
* CNC(=O)CC(F)(F)F, activation energy 238 ± 3 kJ/mol
* CO/C(N)=C/C(F)(F)F, activation energy 275 ± 3 kJ/mol
* CO.N#CCC(F)(F)F, activation energy 279 ± 3 kJ/mol
* COC(=N)C=C(F)F.F, activation energy 306 ± 3 kJ/mol
* CO.N=C=CC(F)(F)F, activation energy 315 ± 3 kJ/mol
* C=O.N[C]CC(F)(F)F, activation energy 372 ± 3 kJ/mol
* C=C(F)F.COC(=N)F, activation energy 376 ± 3 kJ/mol
* CC(F)(F)F.COC#N, activation energy 447 ± 3 kJ/mol
* COC(=N)C(F)(F)CF, activation energy 483 ± 3 kJ/mol
CC(C)(C)CC(=N)OC(F)(F)F
* CC(C)(C)CC#N.F.O=C(F)F, activation energy 136 ± 4 kJ/mol
* C=C(C)C.C=C(N)OC(F)(F)F, activation energy 261 ± 4 kJ/mol
* CC(C)(C)/C=C(\N)OC(F)(F)F, activation energy 311 ± 4 kJ/mol
N=C(CBr)C1CO1
* N=C(CBr)CC=O, activation energy 240 ± 9 kJ/mol
* OCC1N=C1CBr, activation energy 265 ± 9 kJ/mol
* N/C(=C/Br)C1CO1, activation energy 266 ± 2 kJ/mol
* CC(=O)C(=N)CBr, activation energy 270 ± 9 kJ/mol
* OCC1N/C1=C/Br, activation energy 328 ± 2 kJ/mol
COc1ccc(C(=N)CN)cc1
* CN.COc1ccc(C#N)cc1, activation energy 429 ± 4 kJ/mol
N#Cc1ccc(CC(=N)[SiH3])cc1
* N#CC1=CCC2=CC1[SiH2]C(=N)C2, activation energy 296 ± 4 kJ/mol
* N#C[C@@]12C=C[C@H](C=C1)CC(=N)[SiH2]2, activation energy 344 ± 4 kJ/mol
* Cc1ccc(C#N)cc1.N#C[SiH3], activation energy 381 ± 4 kJ/mol
* N#CC1=CC=C2CC([SiH3])=NC2C1, activation energy 408 ± 4 kJ/mol